Computed activation energies (electronic energies, gas phase; closed-shell steps only; ±0.4 kcal/mol)

Start: C[S+](O)CC=O
→ C/[S+]=C/C=O.O: barrier 62.2 kcal/mol  (loss of water)
→ C/[S+]=C\C=O.O: barrier 63.5 kcal/mol  (loss of water)
→ C=[S+]CC=O.O: barrier 65.6 kcal/mol  (loss of water)